Calculated reactions (gas phase, no zero-point energy; from a machine-learned potential, ±3 kJ/mol)

{
  "reactant": "CCC1=CN(O)C(C)N1",
  "reactions_kj_mol": [
    {
      "product": "CC[C@@]1(O)C=N[C@H](C)N1",
      "barrier": 101,
      "type": "[1,3] shift of a group"
    },
    {
      "product": "C/C=[N+](/O)[CH-]C(=N)CC",
      "barrier": 156,
      "type": "ring opening"
    },
    {
      "product": "CC[C@@H]1C=[N+]([O-])[C@@H](C)N1",
      "barrier": 273,
      "type": "[1,4] hydrogen shift"
    }
  ]
}